Calculated reactions and barriers (gas phase, electronic energies; relative to separate molecules; machine-learned potential, ±0.8 kcal/mol)

CC1C(=S)[N:4]=[CH:3]1.O/[C:2](F)=C/[NH2:1]>>C[C@H]1C(=S)[NH:4][C@@H:3]1[C@:2](O)(F)C=[NH:1]
broken N1–H5; formed C2–C3, H5–N4
barrier 6.3 kcal/mol   ΔE -46.7 kcal/mol

CC1C=N[C:3]1=[S:4].N/[CH:1]=C(\F)[OH:2]>>C[C@@H]1C=N[C@@H:3]1[S:4][C@@H:1](N)C(F)=[O:2]
broken O2–H5; formed C1–S4, H5–C3
barrier 10.0 kcal/mol   ΔE -38.8 kcal/mol